Isomers by computed energy, kcal/mol (gas phase, electronic energies; best shapes found; ±0.5 kcal/mol)

CCC(=S)/C=C\O < CC/C(S)=C/C=O < CCC(S)=C=CO
0.0, 2.7, 30.4

CC(C#N)NC=O < CC1N=COC1=N < CC(C#N)/N=C/O < CC1C(=N)N1C=O
0.0, 7.1, 9.6, 40.3